Computed barriers for different R in [R]CC#N with pyrrole (addition) (gas phase, no zero-point energy; relative to separate molecules; lowest routes found; ±0.6 kcal/mol)

R = bromo: N#CCBr.c1cc[nH]c1 → N=C(CBr)C1C=CN=C1

| R | barrier (kcal/mol) | reaction energy (kcal/mol) |
|---|---|---|
| chloro | 47 | 5 |
| bromo | 47 | 6 |
| formyl | 48 | 9 |
| chloromethyl | 48 | 11 |
| fluoromethyl | 49 | 11 |
| H | 49 | 12 |
| amino | 49 | 9 |